Calculated barriers (gas phase, no zero-point energy; relative to separate molecules)

CC(=O)O.ClC/C=C\c1ccco1
- CC(=O)OC(CCl)Cc1ccco1: barrier 38.9 ± 0.9 kcal/mol
- CC(O)(O)C1C=C=C(/C=C\CCl)O1: barrier 90.5 ± 0.9 kcal/mol

Cl.FC(F)(F)O/C=C/CCl
- FC(F)(F)OC(Cl)CCCl: barrier 35.9 ± 0.7 kcal/mol
- FC(F)(F)OCC(Cl)CCl: barrier 45.9 ± 0.7 kcal/mol
- Cl/C=C/CCl.OC(F)(F)F: barrier 61.6 ± 0.7 kcal/mol

C=C(N)/N=C/OC
- COC1CC(N)=N1: barrier 31.8 ± 0.5 kcal/mol
- C=C([NH-])/[NH+]=C/OC: barrier 56.3 ± 0.5 kcal/mol
- CO/C=N/C(C)=N: barrier 61.8 ± 0.5 kcal/mol
- C/C(N)=N\C1CO1: barrier 70.3 ± 0.5 kcal/mol

C1C2=C1SSS2.S=C1CCS1
- C1=C(S[C@@]23C[C@@H]2SSS3)SC1: barrier 7.4 ± 0.8 kcal/mol
- S=C1CC[C@@]23C[C@@]2(SSS3)S1: barrier 48.2 ± 2.1 kcal/mol